Calculated reaction energies (electronic energies, gas phase; products apart; closed-shell steps only; ±0.6 kcal/mol)

From CC(C)(C=N)C=O
  C#N.CC(C)=CO   reaction energy 16.2 kcal/mol
  CC1(C)CNC1=O   reaction energy -12.9 kcal/mol
  CC1(C)C=NC1O   reaction energy 15.2 kcal/mol

From C[C@H]1CN=C[C@]1(C)F
  CC1=C(C)CN=C1.F   reaction energy 6.2 kcal/mol
  C=C1C=NCC1C.F   reaction energy 12.8 kcal/mol
  CC1=CN=CC1C.F   reaction energy 10.8 kcal/mol
  C[C@H]1C=[NH+][CH-][C@]1(C)F   reaction energy 33.3 kcal/mol
  C[C@H]1CN[C][C@]1(C)F   reaction energy 33.1 kcal/mol
  C=CC(C)(F)CN=C   reaction energy 22.8 kcal/mol